Calculated reactions (gas phase, no zero-point energy; reactants and products apart; ±3 kJ/mol)

reactant: O=C(O)[C:2](OCC=S)([NH2:1])[F:3]
product: O=C(O)[C:2](OCC=S)=[NH:1].[FH:3]
bonds: broken N1–H4, C2–F3; formed F3–H4
barrier: 171 kJ/mol
reaction energy: 36 kJ/mol

reactant: NC(F)(O[CH2:1]C=[S:2])C(=O)O
product: NC(F)(O/[CH:1]=C/[SH:2])C(=O)O
bonds: broken C1–H3; formed S2–H3
barrier: 245 kJ/mol
reaction energy: -3 kJ/mol

reactant: O=C(O)[C:2](F)([NH2:1])[O:3]CC=S
product: O=C(O)[C:2](F)=[NH:1].S=CC[OH:3]
bonds: broken N1–H4, C2–O3; formed O3–H4
barrier: 247 kJ/mol
reaction energy: 63 kJ/mol

reactant: NC(F)(OC[CH:1]=[S:2])C(=[O:3])[OH:4]
product: NC1(F)OC[CH2:1][S:2][O:3]C1=[O:4]
bonds: broken O4–H5; formed C1–H5, S2–O3
barrier: 256 kJ/mol
reaction energy: 29 kJ/mol

reactant: N[C:1](F)(C(O)=[O:4])[O:2][CH2:3]C=S
product: N[C:1](F)=C(O)[OH:4].S=C[CH:3]=[O:2]
bonds: broken C1–O2, C3–H5; formed O4–H5
barrier: 258 kJ/mol
reaction energy: 164 kJ/mol

reactant: C[NH:1]/N=[CH:2]/CS.NC1NC[C:4]1=[NH:3]
product: C/[N:1]=N/[C@@H:2](CS)[C@@:4]1([NH2:3])CN[C@@H]1N
bonds: broken N1–H5; formed C2–C4, H5–N3
barrier: 96 kJ/mol
reaction energy: -80 kJ/mol